Calculated reactions, lowest barriers found (gas phase, no zero-point energy; relative to the pair in contact; products in contact; ±0.8 kcal/mol)

From C/C=C/c1ccc(C(F)(F)F)cc1.[NH4+]
→ C/C=C/c1ccc([C+](F)F)cc1.F.N: activation energy 23.2 kcal/mol; energy change 17.9 kcal/mol

* * *

From C=C(C)C1CC1.[N-]=[N+]=[N-]
→ CC1(C2CC2)CN=N[N-]1: activation energy 30.4 kcal/mol; energy change 1.3 kcal/mol
→ CC1(C2CC2)C[N-]1.N#N: activation energy 62.4 kcal/mol; energy change 2.1 kcal/mol